Easiest reactions found, calculated (gas phase, electronic energies; products apart; closed-shell steps only)

Start: C[C@@H]1[C@H](F)[C@@]1(C)N
- CC(=N)C(C)CF: activation energy 68.1 ± 0.5 kcal/mol, ΔE -16.0 ± 0.5 kcal/mol
- CC1=C(C)C1F.N: activation energy 71.5 ± 0.5 kcal/mol, ΔE +26.4 ± 0.5 kcal/mol
- C[C@@H]1[C-](F)[C@@]1(C)[NH3+]: activation energy 71.7 ± 0.5 kcal/mol, ΔE +70.4 ± 0.5 kcal/mol
- C=C1[C@@H](F)[C@H]1C.N: activation energy 77.4 ± 0.5 kcal/mol, ΔE +29.4 ± 0.5 kcal/mol
- C.C[C@H]1C(=N)[C@H]1F: activation energy 99.2 ± 2.1 kcal/mol, ΔE +32.2 ± 0.5 kcal/mol